Lowest calculated barriers found (electronic energies, gas phase; products apart; closed-shell steps only; machine-learned potential)

**CC1CC=CCC1=S**

| product | reaction energy (kcal/mol) | barrier (kcal/mol) | kind |
|---|---|---|---|
| CC1CC=CC=C1S | 0.3 ± 0.6 | 51.7 ± 0.6 |  |
| C=CC1C/C(=C/C)S1 | 20.3 ± 0.6 | 57.2 ± 2.1 | [3,3] sigmatropic shift |
| C[C@H]1C[C@@H]2S[C@]13C[C@@H]23 | 62.9 ± 0.6 | 70.4 ± 2.1 |  |

* * *

**CC[C@H](O)C[C@@H](C)O**

| product | reaction energy (kcal/mol) | barrier (kcal/mol) | kind |
|---|---|---|---|
| C/C=C\C(O)CC.O | 16.9 ± 0.3 | 72.8 ± 0.3 | loss of water |
| CC/C=C/C(C)O.O | 16.3 ± 0.3 | 73.2 ± 0.3 | loss of water |
| C/C=C\CC(C)O.O | 14.5 ± 0.3 | 74.2 ± 0.3 | loss of water |
| CC.CC(O)CC=O | 13.7 ± 0.3 | 87.9 ± 0.3 | loss of ethane |
| CC(C)O.CCC=O | 15.3 ± 0.3 | 91.8 ± 0.3 |  |

* * *

**C/C(ON)=C1/NC1C**

| product | reaction energy (kcal/mol) | barrier (kcal/mol) | kind |
|---|---|---|---|
| CC(=O)C1=NC1C.N | -37.4 ± 0.6 | 25.2 ± 2.1 | loss of ammonia |
| CC/C(=N/N)C(C)=O | -62.5 ± 0.6 | 59.5 ± 2.1 |  |
| CCC1=NC1(C)ON | -10.8 ± 0.6 | 61.1 ± 2.1 |  |
| C[C@H]1[C@@H]2N1[C@]2(C)ON | 2.9 ± 0.6 | 65.4 ± 0.6 |  |